Calculated reaction energies (gas phase, no zero-point energy)

C#C[C@@H]1O[C@@]1(C)C=C

| product | reaction energy (kcal/mol) | kind |
|---|---|---|
| C#C/C=[O+]\[C-](C)C=C | 30.7 ± 2.0 | ring opening |
| C=C=COC(=C)C=C | -3.0 ± 0.3 |  |
| C#CC(=O)/C(C)=C\C | -22.0 ± 0.3 |  |
| C#CC(O)C(=C)C=C | -7.5 ± 0.3 |  |
| C=CC1(C)C=C=CO1 | 17.7 ± 0.3 | [1,3] shift of a group |
| C#CC(O)C(C)=C=C | 4.4 ± 0.3 |  |